Retro-[2+2] cycloaddition, calculated (electronic energies, gas phase; closed-shell steps only)

barrier in kcal/mol
C#CC1(O)NCO1 | C#CC(=N)O.C=O | 45.4 ± 0.5
CCN1SC/C1=N\O | C=S.CCN=C=NO | 51.4 ± 0.6
C[C@H]1OC[C@@H]1N | C=CN.CC=O | 66.5 ± 0.4
CN1OCC1(C)C#N | C/N=C(\C)C#N.C=O | 42.0 ± 2.1
C#C[C@]1(CC)C[C@@H](C)P1 | C#CC(=P)CC.C=CC | 60.5 ± 2.1
CC1ONC1=C=O | CC=O.N=C=C=O | 20.4 ± 2.1
O=C1OC2CCN=C12 | C1=CCCN=1.O=C=O | 40.8 ± 2.1
CCO[C@]1(C)CO[C@H]1C | C=C(C)OCC.CC=O | 72.1 ± 2.0
C=CN1O[C@H](O)[C@]1(C)ON | C=C/N=C(\C)ON.O=CO | 29.4 ± 2.1
C=N[C@]1(F)CC(=O)[C@@H]1C | C=NC(=C)F.CC=C=O | 50.9 ± 0.6
CC1N=CN1SCCCl | C#N.C/C=N\SCCCl | 47.8 ± 2.1
C=C(C)CC1(CC)C=CC1 | C#C.C=C(C)CC(=C)CC | 78.4 ± 2.0